Calculated relative energies of isomers, kJ/mol (gas phase, no zero-point energy; best shapes found; from a machine-learned potential)

C/[O+]=C/CF  0
C[O+]1CC1F  67 ± 2
COC[CH+]F  133 ± 1

FC1(F)CCC=C(P)O1  0
FC1(F)CCCC(=P)O1  8 ± 3
FC1(F)CC[C@@H]2P[C@@H]2O1  21 ± 3
OC(F)(F)CCC=C=P  75 ± 3
O=C(P)CCC=C(F)F  85 ± 3
O/C(P)=C\CC=C(F)F  135 ± 3

N#CC(=C=O)[SH]=O  0
O=NC1=C(S)C1=O  236 ± 9
O=C1C(=S)/C1=N\O  246 ± 9
O=NC1=C(O)C1=S  262 ± 9

N#C/C(Br)=N\O  0
Brc1cnon1  23 ± 2
N#C/C(Br)=[NH+]/[O-]  38 ± 2
N=C(Br)C#[N+][O-]  72 ± 2
N=C1ON=C1Br  73 ± 2
N=C=C(Br)N=O  128 ± 2
O=NNC#CBr  214 ± 2

CC1=C(F)CCC1=P  0
CC1=C(P)CC=C1F  15 ± 2
CC1=C(F)CC=C1P  23 ± 2
CC1=C(F)C=CC1P  24 ± 2
C[C@@]12P[C@@H]1CC=C2F  27 ± 2
CC1C(=P)CC=C1F  42 ± 2

N[C@@H]1CO[C@@](F)(S)O1  0
NC(CO)OC(F)=S  18 ± 2
NC(O)COC(F)=S  18 ± 2
N=CCOC(O)(F)S  41 ± 2

C[C@@H]1CC(=N)[C@@]1(C)C(F)=S  0
C=CC(C)(C(C)=N)C(F)=S  3 ± 3
C=CC(C)(C(=C)N)C(F)=S  22 ± 3

CC(=O)CC(O)N(C)CN  0
CN(CN)OC(C)(C)C=O  164 ± 3
CN(CN)O[C@@]1(C)C[C@H]1O  236 ± 3

C=N[C@@]1(O)CSS[C@]1(C)N  0
C/N=C(\O)CSSC(C)=N  3 ± 3
C=NC(=O)CSSC(C)N  14 ± 3
C=NC(=O)C(C)(N)SSC  16 ± 3
C=C(N)SSC/C(O)=N/C  23 ± 3
C=NC(O)(CSS)C(=C)N  73 ± 3
C=NC(O)(CS[S-])C(C)=[NH2+]  87 ± 3

CNB1CC(C)O1  0
C=C(C)OBNC  24 ± 2
CNBCC(C)=O  67 ± 2
C=C(O)CBNC  132 ± 2